Easiest reactions found, calculated (gas phase, no zero-point energy; relative to separate molecules; from a machine-learned potential, ±0.6 kcal/mol)

Start: NC1=CC(N)O1.SC1C=CCC1

| product | barrier (kcal/mol) | reaction energy (kcal/mol) |
|---|---|---|
| N=C1O[C@@H](N)[C@@H]1[C@@H]1CCC[C@H]1S | 33.2 | -39.6 |
| N[C@@H]1C[C@@](N)([C@@H]2C=C(S)CC2)O1 | 37.9 | -29.9 |

Start: C/C=C(\Br)C1CC(C)=N1

| product | barrier (kcal/mol) | reaction energy (kcal/mol) |
|---|---|---|
| C=C(C)/N=C/C(Br)=C/C | 31.8 | -3.2 |
| C/C=C1/N=C(C)CC1Br | 62.9 | -26.3 |
| CC1=C[C@@H]2[C@@H](Br)[C@H](C)N12 | 73.5 | 19.5 |
| C=C=NC(C)/C(Br)=C/C | 97.4 | 7.9 |